Lowest calculated barriers found (gas phase, electronic energies; products apart)

# C=C1CSC(C)(OC)O1
→ C=C(OC)SCC(C)=O: energy change 4.3 ± 0.6 kcal/mol, activation energy 49.9 ± 0.7 kcal/mol
→ C=C(O)CSC(=C)OC: energy change 17.5 ± 0.6 kcal/mol, activation energy 51.0 ± 0.6 kcal/mol
→ C=C(CS)OC(=C)OC: energy change 21.5 ± 0.6 kcal/mol, activation energy 61.4 ± 0.6 kcal/mol
→ C=C(CSC)OC(C)=O: energy change -14.4 ± 0.6 kcal/mol, activation energy 71.1 ± 0.7 kcal/mol
→ C=C(CSC(C)=O)OC: energy change -4.3 ± 0.6 kcal/mol, activation energy 72.8 ± 0.6 kcal/mol
→ C=C1C[S+](OC)[C-](C)O1: energy change 50.4 ± 0.6 kcal/mol, activation energy 77.2 ± 0.6 kcal/mol  ([1,2] shift of a group)
→ C=C=CS.COC(C)=O: energy change 22.9 ± 0.7 kcal/mol, activation energy 78.1 ± 2.1 kcal/mol
→ C=C(CC)OC(=S)OC: energy change 2.9 ± 0.6 kcal/mol, activation energy 102.7 ± 0.6 kcal/mol

* * *

# CC=C=COCS
→ C/C=C\C=O.C=S: energy change -4.4 ± 0.5 kcal/mol, activation energy 26.1 ± 0.5 kcal/mol
→ C=S.CC=C=CO: energy change 19.2 ± 0.5 kcal/mol, activation energy 45.8 ± 0.5 kcal/mol
→ C#CCC.O=CS: energy change 0.3 ± 0.5 kcal/mol, activation energy 50.2 ± 0.5 kcal/mol
→ CCC1=COCS1: energy change -31.3 ± 0.5 kcal/mol, activation energy 57.8 ± 0.5 kcal/mol
→ CC1C=COCS1: energy change -33.5 ± 0.5 kcal/mol, activation energy 64.5 ± 0.5 kcal/mol

* * *

# C=C=N/C=N\[C@]12C=C[C@H]1O2
→ C=C=[N+]=CN=C=C/C=C/[O-]: energy change -21.7 ± 0.7 kcal/mol, activation energy 7.9 ± 0.7 kcal/mol
→ C=C=N/C=N\c1ccco1: energy change -67.5 ± 0.7 kcal/mol, activation energy 24.2 ± 2.1 kcal/mol  (ring opening)